Loss of water: 6 computed examples (gas phase, electronic energies; products apart; closed-shell steps only)

(barrier, reaction energy; kJ/mol)
CC1=NC1(C=O)C(O)O>>CC1=NC1(C=O)C=O.O  189 ± 3  48 ± 3
CC(=C(O)O)C(C)O>>CC(=C=O)C(C)O.O  216 ± 1  64 ± 1
C[C@@H](C[C@@](C)(O)C=N)N(C)O>>C/N=C(\C)CC(C)(O)C=N.O  252 ± 3  -113 ± 3
NCC1(O)CCCC1>>NCC1=CCCC1.O  294 ± 2  64 ± 2
C[C@@H]1C[C@@H](O)NO[C@H]1N>>C[C@@H]1C=CNO[C@H]1N.O  329 ± 3  63 ± 3
N#CC[C@@H]1C[C@H]1O>>N#CCC1C=C1.O  350 ± 2  155 ± 2